Calculated start, saddle point and product (gas phase, electronic energies; ±0.7 kcal/mol)

C[C@@H]1[C@H](O)N=C(Cl)N1O → CC(C=O)N(O)C(=N)Cl

16
reactant, positions in Å
C -1.0 1.1 0.7
C -0.6 -0.3 0.3
C 0.8 -0.7 0.8
O 1.0 -0.1 2.0
N 1.7 -0.3 -0.2
C 1.0 -0.2 -1.3
Cl 1.6 0.2 -2.8
N -0.3 -0.5 -1.1
O -1.2 0.3 -2.0
H -1.1 1.2 1.8
H -2.0 1.3 0.2
H -0.3 1.8 0.3
H -1.4 -1.1 0.6
H 0.9 -1.8 0.9
H 2.0 -0.2 2.2
H -1.6 -0.3 -2.6

16
transition state, 48 kcal/mol above the reactant
C -1.1 1.2 0.7
C -0.7 -0.2 0.4
C 0.6 -0.6 1.1
O 1.5 0.4 1.5
N 1.5 -1.1 -0.0
C 1.0 -0.7 -1.2
Cl 1.8 -0.6 -2.6
N -0.3 -0.3 -1.0
O -0.9 0.4 -2.0
H -1.4 1.3 1.8
H -2.0 1.5 0.1
H -0.3 1.9 0.6
H -1.5 -0.9 0.6
H 0.5 -1.4 1.8
H 2.2 -0.4 0.5
H -1.6 -0.2 -2.4

16
product, +12 kcal/mol relative to the reactant
C -1.6 1.0 0.7
C -0.5 -0.0 0.4
C 0.5 -0.1 1.6
O 1.2 0.9 1.8
N 1.6 -1.5 -0.3
C 1.2 -0.6 -1.2
Cl 1.9 -0.3 -2.7
N 0.2 0.3 -0.8
O -0.6 0.7 -1.9
H -2.0 0.8 1.7
H -2.3 1.1 -0.1
H -1.1 2.0 0.8
H -1.0 -1.0 0.3
H 0.4 -1.0 2.2
H 2.4 -2.0 -0.7
H -1.1 -0.1 -2.2

Changing bonds at start, saddle and product (Å; atoms numbered as listed): C3–N5 1.47, 1.53, 2.63; O4–H15 0.96, 1.45, 3.97; N5–H15 2.47, 1.18, 1.01


C/C(O)=C\c1ccncc1 → O[C@H]1C[C@H]1c1ccncc1

19
reactant, positions in Å
C -0.1 -0.3 -1.3
C 1.2 -0.8 -1.4
O 1.6 -1.3 -2.6
C 2.3 -0.9 -0.4
C -0.6 0.3 -0.0
C 0.1 1.1 0.8
C -0.5 1.6 2.0
N -1.8 1.3 2.3
C -2.5 0.6 1.5
C -1.9 0.0 0.3
H -0.7 -0.4 -2.1
H 0.9 -1.2 -3.3
H 2.7 -1.9 -0.5
H 3.0 -0.2 -0.6
H 1.9 -0.8 0.6
H 1.1 1.4 0.6
H 0.0 2.2 2.6
H -3.5 0.4 1.7
H -2.6 -0.6 -0.3

19
transition state, 78 kcal/mol above the reactant
C -0.0 -0.5 -1.1
C 1.4 -0.6 -1.4
O 1.7 -0.8 -2.8
C 2.6 -0.2 -0.7
C -0.6 0.1 0.1
C 0.1 0.9 1.1
C -0.6 1.4 2.1
N -1.9 1.2 2.4
C -2.6 0.4 1.4
C -2.0 -0.1 0.3
H -0.7 -1.0 -1.7
H 0.9 -0.7 -3.3
H 1.6 -1.6 -0.8
H 3.5 -0.3 -1.2
H 2.6 -0.2 0.4
H 1.1 1.1 1.0
H -0.1 2.0 2.9
H -3.6 0.3 1.6
H -2.6 -0.7 -0.4

19
product, +16 kcal/mol relative to the reactant
C 0.5 -1.2 -0.1
C 1.1 -1.2 -1.4
O 1.1 -0.1 -2.2
C 2.0 -1.2 -0.2
C -0.3 -0.0 0.4
C 0.3 1.1 1.0
C -0.5 2.1 1.4
N -1.8 2.2 1.2
C -2.4 1.1 0.6
C -1.6 -0.0 0.2
H 0.1 -2.2 0.3
H 0.2 0.1 -2.4
H 1.1 -2.2 -2.0
H 2.5 -0.3 -0.1
H 2.6 -2.1 0.0
H 1.4 1.1 1.2
H -0.1 3.0 1.8
H -3.4 1.1 0.5
H -2.1 -0.9 -0.3

Changing bonds at start, saddle and product (Å; atoms numbered as listed): C4–H13 1.09, 1.69, 2.22; C1–C4 2.55, 2.62, 1.51; C2–H13 2.11, 1.17, 1.08